Calculated reactions (gas phase, no zero-point energy; closed-shell steps only; from a machine-learned potential)

Reactant: C=C1OCC=C(C(=O)F)O1
Product: C=CC1(C(=O)F)CC(=O)O1
Barrier: 41.5 ± 0.7 kcal/mol

Reactant: C=C1OCC=C(C(=O)F)O1
Product: C=C1OCC(F)C(=C=O)O1
Barrier: 72.2 ± 0.7 kcal/mol

Reactant: C=C1OCC=C(C(=O)F)O1
Product: C[C@]12OC=C[C@@]1(C(=O)F)O2
Barrier: 76.0 ± 0.7 kcal/mol

Reactant: C=C1OCC=C(C(=O)F)O1
Product: C=C1OC=CC(=C=O)O1.F
Barrier: 92.0 ± 0.7 kcal/mol


Reactant: CNC1(CO)CCOC1
Product: C=O.CNC1CCOC1
Barrier: 94.1 ± 0.7 kcal/mol

Reactant: CNC1(CO)CCOC1
Product: CNC(C)(CO)CC=O
Barrier: 95.4 ± 2.1 kcal/mol

Reactant: CNC1(CO)CCOC1
Product: CCOC/C(CO)=N/C
Barrier: 101.4 ± 0.6 kcal/mol


Reactant: C#C/C(=C\N)C(=C)CO
Product: C=C=C(C=N)C(=C)CO
Barrier: 45.1 ± 0.6 kcal/mol

Reactant: C#C/C(=C\N)C(=C)CO
Product: N=CC1=C(CO)CC=C1
Barrier: 54.1 ± 0.7 kcal/mol

Reactant: C#C/C(=C\N)C(=C)CO
Product: C=C1COC(=C)/C1=C\N
Barrier: 61.4 ± 0.6 kcal/mol